Computed reactions and their energies (gas phase, electronic energies; products in contact; closed-shell steps only; machine-learned potential, ±0.6 kcal/mol)

**CC(=O)OCOP(=O)([O-])O**
→ CC(=O)OCO.O=P(=O)[O-]: ΔE = 15 kcal/mol
→ O=CCOP(=O)([O-])OCO: ΔE = 17 kcal/mol
→ C=C=O.O=P([O-])(O)OCO: ΔE = 28 kcal/mol

**C=C(C)COP(=O)([O-])O**
→ CC1(C)COP(=O)([O-])O1: ΔE = -7 kcal/mol
→ [CH-]=C(C)COP(=O)(O)O: ΔE = 57 kcal/mol
→ CC1(O)COP(=O)([O-])C1: ΔE = 3 kcal/mol
→ CC1COP(=O)([O-])OC1: ΔE = -6 kcal/mol
→ C=C(C)OP1([O-])(O)CO1: ΔE = 66 kcal/mol

**O=P([O-])(O)OCc1ccc(F)cc1**
→ [O-]P1(O)(Oc2ccc(F)cc2)CO1: ΔE = 63 kcal/mol

**O=P([O-])(O)OCC(F)(F)F**
→ O=P(=O)[O-].OCC(F)(F)F: ΔE = 18 kcal/mol
→ O=P1(O)OCC(F)(F)O1.[F-]: ΔE = 32 kcal/mol
→ F.O=P1([O-])OCC(F)(F)O1: ΔE = -15 kcal/mol
→ F.O=P([O-])(O)OC=C(F)F: ΔE = 18 kcal/mol
→ O=P([O-])(O)OC(F)(F)CF: ΔE = -1 kcal/mol

**O=P([O-])(O)OCO**
→ C=O.O=P([O-])(O)O: ΔE = 12 kcal/mol
→ O=P(=O)[O-].OCO: ΔE = 17 kcal/mol

**N#Cc1ccc(COP(=O)([O-])O)cc1**
→ N#Cc1ccc([CH-]OP(=O)(O)O)cc1: ΔE = 29 kcal/mol
→ N#CC1=C/C=[C-]/COP(=O)(O)O/C=C\1: ΔE = 111 kcal/mol

**O=P([O-])(O)OCC1CCC1**
→ [CH2-]CCC1COP(=O)(O)O1: ΔE = 61 kcal/mol
→ [CH2-]CC1COP(=O)(O)OC1: ΔE = 62 kcal/mol
→ C=C1CCC1.O=P([O-])(O)O: ΔE = 13 kcal/mol
→ C=CCCCOP(=O)([O-])O: ΔE = -4 kcal/mol
→ C1=CCC1.COP(=O)([O-])O: ΔE = 27 kcal/mol

**O=P([O-])(O)OCB(O)O**
→ O=[B-](O)COP(=O)(O)O: ΔE = 6 kcal/mol
→ O=P(=O)[O-].OCB(O)O: ΔE = 23 kcal/mol
→ COP(=O)([O-])OB(O)O: ΔE = -30 kcal/mol
→ COP(=O)(O)O.O=[B-]=O: ΔE = 3 kcal/mol

**O=P([O-])(O)OCCF**
→ O=P1(O)OCCO1.[F-]: ΔE = 24 kcal/mol
→ O=P(=O)[O-].OCCF: ΔE = 18 kcal/mol
→ C=CF.O=P([O-])(O)O: ΔE = 10 kcal/mol
→ [O-]P1(O)(O)OCC1F: ΔE = 50 kcal/mol
→ O=CCF.[O-]P(O)O: ΔE = 54 kcal/mol

**O=P([O-])(O)OCC(F)F**
→ O=P(=O)[O-].OCC(F)F: ΔE = 22 kcal/mol
→ F.O=P1([O-])OCC(F)O1: ΔE = -10 kcal/mol

**O=P([O-])(O)OCc1cccs1**
→ C=C1SC=CC1OP(=O)([O-])O: ΔE = 17 kcal/mol
→ O=P1(O)OC/C(=C\C=C/[S-])O1: ΔE = 33 kcal/mol

**O=P([O-])(O)OCCCl**
→ O=P1(O)OCCO1.[Cl-]: ΔE = 2 kcal/mol
→ C=COP(=O)(O)O.[Cl-]: ΔE = 13 kcal/mol
→ O=P(=O)[O-].OCCCl: ΔE = 19 kcal/mol
→ C=CCl.O=P([O-])(O)O: ΔE = 12 kcal/mol